[R]C(=C)C1CO1: computed barriers for 53 substituents R (gas phase, electronic energies; closed-shell steps only; lowest routes found; machine-learned potential, ±1.5 kcal/mol)

R = benzyl: C=C(Cc1ccccc1)C1CO1 → C=C(Cc1ccccc1)C(C)=O

R,barrier relative to R = H / kcal/mol,reaction energy / kcal/mol
oxiranyl,-2.0,-30.5
carboxymethyl,2.7,-30.6
vinyl,0.2,-27.2
isopropyl,0.9,-29.9
ethynyl,-1.2,-28.9
4-fluorophenyl,-0.8,-28.9
formyl,-2.2,-26.4
2-oxopropyl,-2.3,-30.9
cyclobutyl,-0.7,-30.1
isopropenyl,3.8,-26.4
phenoxy,0.4,-28.7
ethyl,-0.3,-30.2
4-methoxyphenyl,-1.0,-28.8
chloromethyl,-1.0,-29.4
allyl,-1.1,-29.9
benzyl,-0.1,-30.0
dihydroxyboryl,5.1,-30.8
phenyl,-1.0,-28.6
mercapto,-0.6,-31.0
difluoromethyl,-0.6,-28.4
4-methylphenyl,-1.0,-28.6
cyanomethyl,-0.4,-30.7
cyclopropyl,-0.7,-29.4
carboxy,-2.0,-26.4
methyl,-0.3,-30.2
methoxy,2.2,-30.7
dimethylamino,1.0,-27.0
hydroxymethyl,2.4,-30.0
fluoromethyl,-0.9,-28.0
acetoxy,-2.2,-30.0
acetamido,-0.2,-31.7
2-thienyl,0.5,-27.6
4-cyanophenyl,-0.3,-29.0
methoxycarbonyl,-2.1,-26.4
tert-butyl,1.1,-28.7
2-hydroxyethyl,1.8,-28.8
amino,0.0,-29.6
aminomethyl,-1.7,-30.5
silyl,0.1,-29.9
chloro,-0.8,-27.8
carbamoyl,-1.4,-31.2
methoxymethyl,-1.6,-30.5
trimethylsilyl,0.4,-30.4
H,0.0,-29.4
4-pyridyl,-0.9,-28.6
trifluoromethoxy,0.4,-28.3
2-furyl,0.2,-28.8
fluoro,0.4,-28.5
hydroxy,1.6,-31.7
4-chlorophenyl,-0.9,-28.9
trifluoromethyl,-0.6,-27.1
4-aminophenyl,-0.7,-28.9
bromo,0.9,-27.5
(R = H: 63.6 kcal/mol)